Computed reactions and their energies (electronic energies, gas phase; products apart; closed-shell steps only)

Reactant: C=C(OCCO)N(C)N
Product: CN(N)C1(C)OCCO1
Reaction energy: -16.4 ± 0.6 kcal/mol

Reactant: C=C(OCCO)N(C)N
Product: C=CO.CC(=O)N(C)N
Reaction energy: -12.8 ± 0.6 kcal/mol

Reactant: C=C(OCCO)N(C)N
Product: CN1NC1(C)OCCO
Reaction energy: +3.0 ± 0.6 kcal/mol

Reactant: C=C(OCCO)N(C)N
Product: C=NC(=C)OCCO.N
Reaction energy: -9.1 ± 0.6 kcal/mol

Reactant: C=C(OCCO)N(C)N
Product: C=COC(=C)N(C)N.O
Reaction energy: +12.1 ± 0.6 kcal/mol

Reactant: C=C(OCCO)N(C)N
Product: CN(N)C1COCCO1
Reaction energy: -3.2 ± 0.6 kcal/mol

Reactant: OCCSF
Product: F.OCC=S
Reaction energy: -1.1 ± 0.3 kcal/mol

Reactant: OCCSF
Product: C=CSF.O
Reaction energy: +12.9 ± 0.3 kcal/mol

Reactant: OCCSF
Product: C1CSO1.F
Reaction energy: +21.0 ± 0.3 kcal/mol

Reactant: CC(C)C(C)(Cl)CN
Product: C=C(CN)C(C)C.Cl
Reaction energy: +22.2 ± 0.6 kcal/mol

Reactant: CC(C)C(C)(Cl)CN
Product: CC(C)=C(C)CN.Cl
Reaction energy: +21.3 ± 0.6 kcal/mol

Reactant: CC(C)C(C)(Cl)CN
Product: C=N.CC(C)C(C)Cl
Reaction energy: +23.7 ± 0.6 kcal/mol

Reactant: C=C(CC)OC#CO
Product: C#CCC.O=C=CO
Reaction energy: +3.8 ± 0.4 kcal/mol

Reactant: C=C(CC)OC#CO
Product: C=C=CC.O=C=CO
Reaction energy: +3.2 ± 0.5 kcal/mol

Reactant: C=C(CC)OC#CO
Product: C=C1O/C(=C/O)C1C
Reaction energy: -30.7 ± 0.3 kcal/mol

Reactant: C=CC(C)(C)C(=O)C(C)NC
Product: CC=C(C)C.CNC(C)=C=O
Reaction energy: +31.5 ± 0.8 kcal/mol

Reactant: C=CC(C)(C)C(=O)C(C)NC
Product: C=CC(C)(C)C=O.C=CNC
Reaction energy: +25.1 ± 0.8 kcal/mol

Reactant: CN(N)C#CC1(O)NCO1
Product: CN(N)C#CC(=O)NCO
Reaction energy: -33.1 ± 0.7 kcal/mol

Reactant: CN(N)C#CC1(O)NCO1
Product: CN(N)C#CC(=O)OCN
Reaction energy: -29.8 ± 0.7 kcal/mol

Reactant: CN(N)C#CC1(O)NCO1
Product: C=N.CN(N)C#CC(=O)O
Reaction energy: -11.7 ± 0.7 kcal/mol

Reactant: CN(N)C#CC1(O)NCO1
Product: C#CN(C)N.O=C1NCO1
Reaction energy: -5.8 ± 0.7 kcal/mol